Isomers by computed energy, eV (gas phase, no zero-point energy; best shapes found; machine-learned potential, ±0.03 eV)

| isomer | energy |
|---|---|
| CC[C@]1(C)CC[C@H](C)S1 | 0.00 |
| C/C=C(/C)CCC(C)S | 0.78 |
| C/C=C/CC(C)(S)CC | 0.81 |
| C=C(CC)CCC(C)S | 0.87 |
| C=CCCC(C)(S)CC | 0.95 |

| isomer | energy |
|---|---|
| N=C1OCOC1(F)C(=O)F | 0.00 |
| N#C[C@]1(F)OCO[C@]1(O)F | 0.20 |
| N#CC(F)(OCO)C(=O)F | 0.46 |

| isomer | energy |
|---|---|
| C/C=C(F)/C(F)=C/F | 0.00 |
| CC=C=C(F)C(F)F | 0.41 |
| CC(F)C#CC(F)F | 0.43 |
| C/C=C1\C(F)C1(F)F | 0.99 |

| isomer | energy |
|---|---|
| CNC/N=C/C(C)=P/S | 0.00 |
| CNCN=C=C(C)PS | 0.47 |
| CNC[NH+]=C=C(C)P[S-] | 1.33 |